Calculated reaction energies (gas phase, no zero-point energy; products apart; closed-shell steps only; from a machine-learned potential, ±0.8 kcal/mol)

Reactions of OC1=CC(F)C=CC1=C=CF
- F.O=C1C=CC=CC1=C=CF: energy change +1.2 kcal/mol
- O=C1CC(F)=CC=C1/C=C\F: energy change -28.4 kcal/mol
- O=C1CC(F)C=CC1=C=CF: energy change -3.7 kcal/mol
- Oc1cc(F)ccc1/C=C/F: energy change -43.9 kcal/mol
- OC1=C(C#CF)C=CC(F)C1: energy change +13.3 kcal/mol
- O=C=CC(F)/C=C\C=C=CF: energy change +23.1 kcal/mol